[3,3] sigmatropic shift, calculated (electronic energies, gas phase)

reaction energy, barrier in kcal/mol
- C=NCCC(=O)O → C=NCOC(=C)O: 33.9 ± 0.5, 53.7 ± 0.5
- CC(=O)OC/N=C/F → C=NC(F)OC(C)=O: 1.2 ± 0.6, 33.8 ± 0.6
- C=C=NC(N)C#N → N#CCN=C=CN: 4.4 ± 0.5, 27.0 ± 0.5
- C=CSCN=C=C=S → C=NC(=C=S)CC=S: -17.9 ± 2.1, 16.9 ± 2.1
- CC(=O)NC1C=COC=C1 → CC(=N)OC1C=CC=CO1: 13.3 ± 0.7, 47.1 ± 0.7
- C=C=N[C@@]1(/N=C/Cl)N[C@H]1N → N#CC[C@@H](Cl)/N=C1/N[C@H]1N: -22.1 ± 0.7, 29.2 ± 0.7
- C#CCC/N=C/CC=C → C=C=CC(CC=C)N=C: 2.6 ± 0.6, 34.5 ± 0.6
- C#CCCN=C → C=C=CCN=C: 0.3 ± 0.4, 32.6 ± 0.4
- C/C=N/COC(C)=O → C=NC(C)OC(C)=O: 1.2 ± 0.6, 34.4 ± 0.6
- CC#CC(C)N=C=C(C)C → CC=C=C(C)C(C)(C)C#N: -30.6 ± 0.7, 20.2 ± 0.7